[1,2] hydrogen shift: 6 computed examples (electronic energies, gas phase; closed-shell steps only; ±0.6 kcal/mol)

barrier, reaction energy in kcal/mol
O/N=C\N1C=COC1 | [O-]N/C=[N+]1\C=COC1 | 56.3 | 12.3
CSC1=C(O)NNCC1 | CSC1=C(O)[N-][NH2+]CC1 | 59.0 | 25.6
CC1(Br)CN=NCO1 | CC1(Br)C=[NH+][N-]CO1 | 59.4 | 9.7
C=C(O)[C@@H]1N=NC[C@@]1(Cl)NC | C=C(O)[C-]1[NH+]=NCC1(Cl)NC | 64.0 | 8.6
CC/C(=C/N)C(C)=O | CCC([C]N)C(C)=O | 71.9 | 41.8
CC1NC=NCCO1 | CC1N[C]NCCO1 | 73.1 | 25.1